Calculated reactions and barriers (gas phase, no zero-point energy; closed-shell steps only; machine-learned potential)

reactant: C[C@H]1[C@H](CC[SiH2:1]C)C[O:2][CH2:3]1
product: CC([C@@H]1CC[Si@H:1](C)[O:2]C1)[CH3:3]
bonds: broken Si1-H4, O2-C3; formed Si1-O2, C3-H4
barrier: 3.38 ± 0.03 eV
reaction energy: -1.81 ± 0.03 eV

reactant: C[SiH2]CC[C@@H]1C[O:1][CH2:2][C@H:3]1C
product: C[SiH2]CCC(C[OH:1])[C:3](C)=[CH2:2]
bonds: broken O1-C2, C3-H4; formed O1-H4
barrier: 3.73 ± 0.03 eV
reaction energy: 0.39 ± 0.03 eV

reactant: C[SiH2]CC[C@H:1]1[C@H](C)C[O:3][CH2:2]1
product: C[SiH2]CC[C:1](C(C)C[OH:3])=[CH2:2]
bonds: broken C1-H4, C2-O3; formed O3-H4
barrier: 3.74 ± 0.03 eV
reaction energy: 0.40 ± 0.03 eV

reactant: C[SiH2]CC[C@H]1[C@H](C)[CH2:3][O:2][CH2:1]1
product: C[SiH2]CC[C@@H]([C@H](C)[CH:3]=[O:2])[CH3:1]
bonds: broken C1-O2, C3-H4; formed C1-H4
barrier: 3.93 ± 0.09 eV
reaction energy: -0.07 ± 0.03 eV

* * *

reactant: N/[CH:1]=N/C(Cl)=C(/S)[CH2:2][F:3]
product: N[CH:1](/N=C(/Cl)C(S)=[CH2:2])[F:3]
bonds: broken C2-F3; formed C1-F3
barrier: 1.80 ± 0.03 eV
reaction energy: 0.28 ± 0.03 eV

reactant: FC/C(S)=C(Cl)\[N:2]=C\[NH2:1]
product: FC/C(S)=C(/Cl)[NH:2]C=[NH:1]
bonds: broken N1-H3; formed N2-H3
barrier: 2.22 ± 0.03 eV
reaction energy: 0.37 ± 0.03 eV

reactant: N/[CH:1]=N/C(Cl)=C(\CF)[SH:2]
product: N[CH2:1]/N=C(\Cl)C(CF)=[S:2]
bonds: broken S2-H3; formed C1-H3
barrier: 3.18 ± 0.03 eV
reaction energy: 0.61 ± 0.03 eV